[1,3] hydrogen shift: 6 computed examples (electronic energies, gas phase; closed-shell steps only; ±0.5 kcal/mol)

barrier, reaction energy in kcal/mol
- O=C=C/C=C/O → O=C=CCC=O: 61, -7
- O=CNC1=CCC1 → O/C=N/C1=CCC1: 47, 10
- CC1=C(N)CC=C1O → CC1=C(N)CCC1=O: 54, -21
- CC1CC(O)=CNN1C → CC1CC(=O)CNN1C: 62, -12
- CC#CC(N)(OC)C(C)=O → C=C(O)C(N)(C#CC)OC: 76, 11
- C/C=N/CC(F)Br → C=CNCC(F)Br: 69, 5